Easiest reactions found, calculated (electronic energies, gas phase; products apart; closed-shell steps only; machine-learned potential)

**C=C(/C=N/CF)C1C=N1**
→ CC(/C=N/CF)=C\C#N: ΔE -46.4 ± 0.6 kcal/mol; activation energy 32.4 ± 2.1 kcal/mol
→ C=C(/C=N/CF)CC#N: ΔE -43.9 ± 0.6 kcal/mol; activation energy 36.1 ± 2.1 kcal/mol
→ [C-]#[N+]CC(=C)/C=N/CF: ΔE -20.7 ± 0.6 kcal/mol; activation energy 38.9 ± 0.7 kcal/mol
→ N=CC1=C(/C=N/CF)C1: ΔE 7.4 ± 0.6 kcal/mol; activation energy 63.4 ± 0.6 kcal/mol

* * *

**C=CC[C@]1(O)O[C@H](C)[C@@]1(C)Cl**
→ C=CCC(=O)[C@](C)(Cl)[C@@H](C)O: ΔE -12.0 ± 0.8 kcal/mol; activation energy 43.5 ± 0.8 kcal/mol
→ C/C=C(\C)Cl.C=CCC(=O)O: ΔE -5.9 ± 0.8 kcal/mol; activation energy 55.6 ± 0.8 kcal/mol
→ C=CCC1(O)OC(C)=C1C.Cl: ΔE 20.4 ± 0.8 kcal/mol; activation energy 68.4 ± 0.8 kcal/mol
→ C=CCC(O)(O)C(C)(Cl)C=C: ΔE -5.2 ± 0.8 kcal/mol; activation energy 68.9 ± 0.8 kcal/mol
→ C=CC.C[C@H]1OC(=O)[C@]1(C)Cl: ΔE 1.5 ± 0.8 kcal/mol; activation energy 83.7 ± 0.8 kcal/mol

* * *

**CCCCC(Br)CCC**
→ Br.CCC/C=C/CCC: ΔE 21.9 ± 0.7 kcal/mol; activation energy 51.9 ± 0.7 kcal/mol
→ Br.CC/C=C\CCCC: ΔE 22.6 ± 0.7 kcal/mol; activation energy 52.7 ± 0.7 kcal/mol

* * *

**C=C1C(C)=N/C1=N/C**
→ C=NC1=NC(C)=C1C: ΔE 28.6 ± 0.6 kcal/mol; activation energy 58.2 ± 0.6 kcal/mol

* * *

**ONC(S)C(O)O**
→ O[NH2+]C([S-])C(O)O: ΔE 9.4 ± 0.5 kcal/mol; activation energy 29.4 ± 0.5 kcal/mol
→ O.O=CC(S)NO: ΔE 14.0 ± 0.5 kcal/mol; activation energy 46.5 ± 0.5 kcal/mol
→ [O-][NH2+]C(S)C(O)O: ΔE 13.1 ± 0.5 kcal/mol; activation energy 51.3 ± 0.5 kcal/mol
→ O/N=C\C(O)O.S: ΔE 12.4 ± 0.5 kcal/mol; activation energy 53.5 ± 0.5 kcal/mol
→ N=C(S)C(O)O.O: ΔE -28.7 ± 0.5 kcal/mol; activation energy 63.1 ± 0.5 kcal/mol
→ O.O/C=C(/S)NO: ΔE 17.7 ± 0.5 kcal/mol; activation energy 65.1 ± 0.5 kcal/mol

* * *

**C=C(CF)/C(Cl)=C\N**
→ C/C(CF)=C(/Cl)C=N: ΔE -1.4 ± 0.6 kcal/mol; activation energy 31.7 ± 0.6 kcal/mol